Isomers, calculated energies in kJ/mol (electronic energies, gas phase; best shapes found; from a machine-learned potential, ±2 kJ/mol)

| isomer | energy |
|---|---|
| CC(CCl)/C(O)=C\NCS | 0 |
| C[C@@H](CCl)[C@@H](O)/C=[NH+]/C[S-] | 83 |
| CC(CCl)/C(O)=C\[NH2+]C[S-] | 100 |

---

| isomer | energy |
|---|---|
| CC(Cl)CCC[O-] | 0 |
| C[C-](Cl)CCCO | 53 |
| CC(Cl)C[CH-]CO | 109 |